Calculated reactions, lowest barriers found (gas phase, electronic energies; relative to separate molecules; from a machine-learned potential, ±3 kJ/mol)

C#CC12[CH-][S+]1O2.N=C1BSC1

| product | barrier (kJ/mol) | reaction energy (kJ/mol) |
|---|---|---|
| C=C(B1SCC1=N)C12[CH-][S+]1O2 | 37 | -222 |
| B1SCC12NC=[C-]C13O[S+]1C23 | 69 | -26 |
| C=C=C1OSC1B1SCC1=N | 112 | -122 |
| N=C1CSB1C=C=C1CSO1 | 117 | -140 |